Computed reactions and their energies (gas phase, electronic energies; relative to separate molecules; ±0.7 kcal/mol)

reaction, reaction energy (kcal/mol)
C#CN(C)C.c1ccoc1 >> CN(C)C1=C[C@H]2C=C[C@@H]1O2  -18
C#CN(C)C.c1ccoc1 >> CN(C)C#CC1C=CCO1  -3
C#CN(C)C.c1ccoc1 >> CN(C)[C]Cc1ccoc1  -10
C#CN(C)C.c1ccoc1 >> C#CN(C)CC1C=CCO1  -4
C#CN(C)C.c1ccoc1 >> C=C(c1ccoc1)N(C)C  -46
C#COc1ccccc1.c1ccoc1 >> C1=C[C@H]2O[C@@H]1C=C2Oc1ccccc1  -21
C#COc1ccccc1.c1ccoc1 >> C(#CC1C=CCO1)Oc1ccccc1  -3
C#COc1ccccc1.c1ccoc1 >> C#COC1=CC(c2ccoc2)C=CC1  9